Addition, calculated barrier and reaction energy (electronic energies, gas phase; relative to separate molecules; closed-shell steps only; ±0.8 kcal/mol)

barrier, reaction energy in kcal/mol
C=CC(C)ON.CC=C=C(F)S → C/C=C(\C(F)=S)[C@@H](C)[C@H](C)ON: 16.6, -50.8
CC1NC=C1F.O=c1ccnno1 → C[C@@H]1N=C[C@@]1(F)[C@@H]1CC(=O)ON=N1: 19.2, -32.1
CB1C=CCC1.OCC1C=C1S → CB1CC=C[C@@H]1[C@@]1(S)C[C@@H]1CO: 21.5, -42.7
C=CC(F)C=S.CC1=CCC1S → CC1=C(S)C[C@@H]1[C@H](C)[C@H](F)C=S: 31.9, -30.4
C/C(=C/N)SN.C=CC1C=C1 → CC(C=N)(CCC1C=C1)SN: 34.0, -20.8
CC#CC(C)=O.CC1(F)CP1O → CC(=O)/C=C(\C)OP1CC1(C)F: 49.3, -31.4
CP1CSC1=O.O=C1CC=CS1 → CP1CS[C@@H]1O[C@@H]1C=CC(=O)S1: 50.0, 6.4
C=N/C(S)=C/C.CCNOCBr → CC/C(S)=N\CC(C)NOCBr: 53.4, -26.3
N#CCCNN.NCNO → N=C(CCNN)N(O)CN: 54.0, -10.9
CC=C1CC1.CNC=C=CBr → CCC1(N(C)C=C=CBr)CC1: 58.4, -32.4